Computed reactions, easiest found (gas phase, electronic energies; relative to the pair in contact; products in contact; from a machine-learned potential, ±0.8 kcal/mol)

product, barrier, reaction energy (kcal/mol)

FC(F)(F)c1ccccn1.[CH2-]C#N
CC#N.FC(F)(F)C1=C=CC=C[N-]1	15	+8  (hydrogen transfer between molecules)
CC#N.FC(F)(F)c1c[c-]ccn1	15	+10  (hydrogen transfer between molecules)

Brc1ccccn1.O=P([O-])(O)O
O=P([O-])(O)OC1(Br)CC=CC=N1	46	+25  (addition)
C#C/N=C\C=C\OP(=O)(O)O.[Br-]	112	+73

OCc1ccccn1.[F-]
F.O/C=C1/C=CC=C[N-]1	12	+10  (hydrogen transfer between molecules)
F.[O-]Cc1ccccn1	29	+3  (hydrogen shift, carried by another molecule)
OC1(CF)C=CC=C[N-]1	38	+22
F.N#C/C=C\C=[C-]\CO	75	+50